Loss of chloromethane, calculated barrier and reaction energy (gas phase, no zero-point energy; products apart; closed-shell steps only; ±0.6 kcal/mol)

barrier, reaction energy in kcal/mol
- C[C@H](N)O[C@@]1(Cl)CN1C → CC(N)OC1=NC1.CCl: 86.4, 20.7
- COCCC(=O)CCl → CCl.O=C1CCOC1: 95.5, 5.4
- COCCC(=O)CCl → CCl.COCC=C=O: 94.8, 27.1
- CCOC(C)(Cl)OC → CCOC(C)=O.CCl: 61.0, -9.7